Loss of formaldehyde, calculated reaction energy and barrier (electronic energies, gas phase; products apart; closed-shell steps only)

reaction energy, barrier in kJ/mol
O=C(CO)C(=O)CCCl | C=O.O=C=C(O)CCCl | 186 ± 3 | 234 ± 3
C=NC(=C=C=O)OC | C=NC#CC=O.C=O | 129 ± 2 | 249 ± 2
CSCC(=O)C(=O)CCO | C=C(O)C(=O)CSC.C=O | 100 ± 3 | 168 ± 3
C/C(Cl)=N/O[C@H](C)[C@H](C)C=O | C/C=C(/C)O/N=C(/C)Cl.C=O | 128 ± 3 | 293 ± 3
OCOC1=C2CCC2=NC1 | C=O.OC1=C2CCC2=NC1 | 72 ± 3 | 224 ± 3
CO[C@H]1C(N)=CCO[C@H]1C | C=O.CC1C=C(N)CCO1 | 38 ± 3 | 215 ± 3
OCC/C(=C\Cl)NCF | C=C(CCl)NCF.C=O | 84 ± 3 | 182 ± 3
CC(C)=C=C(Cl)CO | C=O.CC(C)=C=CCl | 91 ± 2 | 366 ± 2
C/C=C/C(CC(=N)O)OC | C=O.CC/C=C\CC(=N)O | 51 ± 3 | 219 ± 3
C=CCC(=O)C(=O)CO | C=CCC(O)=C=O.C=O | 186 ± 2 | 247 ± 2